Calculated relative energies of isomers, kcal/mol (gas phase, electronic energies; best shapes found; machine-learned potential, ±0.6 kcal/mol)

CB(F)/C=C(\C)N  0.0
CB/C(F)=C(/C)N  54.2
CBC(F)C(C)=N  63.2
C=C([NH3+])/C(F)=[BH-]/C  95.3

CS[SiH2]C(O)CCCC#N  0.0
CS/N=C1/CCCC(O)[SiH2]1  25.7
CSNC1=CCCC(O)[SiH2]1  28.9
CS/N=C/CCCC1O[SiH2]1  36.0
CSNC(=[SiH2])CCCC=O  57.9

C/C=C/C(C)=C\P(C)C  0.0
C=C(/C=C\CC)P(C)C  5.9
C/C=C/[C@H]1C[C@@H]1P(C)C  10.8
C[C@@H]1C[C@H]2C[C@@H]2P(C)C1  15.1
C=P(C)=CC(C)/C=C/C  41.4

CP(C)[C@H]1C[C@@H]1[C@H]1CS1  0.0
CP(C)[C@H]1C[C@@H]1CC=S  2.1
CP(C)[C@H]1C[C@@H]1/C=C/S  2.5